Calculated reactions and barriers (gas phase, no zero-point energy; relative to the pair in contact; products in contact; machine-learned potential, ±2 kJ/mol)

reactant: O=[CH:2]/[CH:1]=C\[N+]([O-])=[O:3].[Br-]
product: O=[C:2]1[CH2:1]C=[N+]([O-])[O:3]1.[Br-]
bonds: broken C2–H4; formed C1–H4, C2–O3
barrier: 136 kJ/mol
reaction energy: -94 kJ/mol

reactant: C=C(C)/[CH:1]=C/C=O.[BH4-:2]
product: C=C(C)[CH2:1]/C=C\[O-].[BH3:2]
bonds: broken B2–H3; formed C1–H3
barrier: 31 kJ/mol
reaction energy: 18 kJ/mol

reactant: C=C(C)/C=[CH:1]/[CH:2]=O.[BH4-:3]
product: C=C(C)C=[CH2:1].O=[CH:2][BH3-:3]
bonds: broken C1–C2, B3–H4; formed C1–H4, C2–B3
barrier: 207 kJ/mol
reaction energy: -61 kJ/mol

reactant: C[S:2](=O)(=O)[CH2:1]N.[Br-:3]
product: C[S:2](=O)[O-].N[CH2:1][Br:3]
bonds: broken C1–S2; formed C1–Br3
barrier: 164 kJ/mol
reaction energy: 116 kJ/mol

reactant: O=C/C=[CH:1]/[SiH3].[BH4-:2]
product: [BH3:2].[O-]/C=C\[CH2:1][SiH3]
bonds: broken B2–H3; formed C1–H3
barrier: 24 kJ/mol
reaction energy: 8 kJ/mol

reactant: O=[CH:2]/[CH:1]=C/[SiH3].[BH4-:3]
product: O=[CH:2][BH3-:3].[SiH3]C=[CH2:1]
bonds: broken C1–C2, B3–H4; formed C1–H4, C2–B3
barrier: 194 kJ/mol
reaction energy: -57 kJ/mol

reactant: O=C/C=C/[CH:1]1O[CH2:2]1.[Br-:3]
product: [O-]/C=C\C=[CH:1]/O[CH2:2][Br:3]
bonds: broken C1–C2; formed C2–Br3
barrier: 143 kJ/mol
reaction energy: 102 kJ/mol

reactant: O=C/C=C/[CH:1]1O[CH2:2]1.[Br-:3]
product: [O-]/C=C/C=[CH:1]\O[CH2:2][Br:3]
bonds: broken C1–C2; formed C2–Br3
barrier: 184 kJ/mol
reaction energy: 81 kJ/mol

reactant: O=C/C=[CH:1]\C(=O)O.[O-]N=[O:2]
product: O=N[O:2][CH:1](/C=C\[O-])C(=O)O
bonds: formed C1–O2
barrier: 39 kJ/mol
reaction energy: 11 kJ/mol